Calculated reaction path (electronic energies, gas phase; ±3 kJ/mol)

C/N=C(\C)NOS(C)=O → CN/C(C)=N/OS(C)=O ([1,3] hydrogen shift)

Start (Å)
C 0.89 0.48 3.29
N -0.11 0.08 2.34
C 0.04 0.28 1.09
C 1.19 0.84 0.32
N -1.13 0.03 0.32
O -0.84 -0.77 -0.84
O -0.33 1.06 -2.54
S -1.36 0.09 -2.17
C -1.09 -1.34 -3.20
H 1.13 -0.37 3.92
H 0.47 1.25 3.94
H 1.82 0.87 2.86
H 1.45 0.16 -0.49
H 2.05 1.00 0.94
H 0.88 1.77 -0.16
H -1.76 -0.53 0.89
H -1.27 -1.02 -4.22
H -1.78 -2.13 -2.91
H -0.05 -1.65 -3.08

Saddle point (Å), 158 kJ/mol above the start
C 0.58 0.69 3.29
N -0.02 -0.06 2.20
C 0.24 0.14 0.93
C 1.46 0.64 0.26
N -0.94 -0.18 0.34
O -0.80 -0.90 -0.90
O -0.26 1.01 -2.47
S -1.34 0.09 -2.10
C -1.27 -1.25 -3.28
H 0.84 0.01 4.10
H -0.13 1.42 3.67
H 1.48 1.21 2.97
H 1.71 -0.03 -0.56
H 2.30 0.70 0.95
H 1.26 1.62 -0.19
H -1.16 -0.48 1.62
H -1.48 -0.83 -4.26
H -2.01 -2.00 -3.01
H -0.26 -1.67 -3.25

Product (Å), -27 kJ/mol from the start
C 0.70 0.96 2.97
N 0.01 -0.16 2.34
C 0.08 -0.32 0.97
C 1.38 -0.08 0.28
N -1.02 -0.72 0.41
O -0.78 -1.02 -0.98
O -0.70 1.34 -1.88
S -1.55 0.15 -1.85
C -1.23 -0.73 -3.37
H 0.55 0.88 4.04
H 0.33 1.93 2.63
H 1.77 0.91 2.78
H 1.52 -0.81 -0.51
H 2.21 -0.16 0.99
H 1.37 0.90 -0.18
H -0.93 -0.30 2.67
H -1.59 -0.10 -4.17
H -1.75 -1.68 -3.36
H -0.15 -0.87 -3.45

Changing bonds at start, saddle and product (Å; atoms numbered as listed): N5-H16 1.01, 1.34, 2.29; N2-H16 2.28, 1.35, 1.01


CCC1(N)O/C1=C\F → CCC(=[NH2+])/C([O-])=C/F (ring opening)

Start (Å)
C 1.36 0.31 1.32
C 1.22 -0.42 -0.00
C -0.20 -0.53 -0.50
N -0.35 -1.28 -1.67
O -1.23 -0.77 0.63
C -1.23 0.37 -0.10
C -1.92 1.49 -0.22
F -2.98 1.75 0.57
H 0.81 -0.20 2.11
H 2.41 0.37 1.60
H 0.98 1.33 1.25
H 1.78 0.08 -0.79
H 1.62 -1.43 0.08
H 0.09 -2.20 -1.60
H -1.31 -1.36 -1.97
H -1.69 2.26 -0.94

Saddle point (Å), 19 kJ/mol above the start
C 1.43 0.34 1.31
C 1.23 -0.48 0.05
C -0.15 -0.39 -0.54
N -0.35 -0.91 -1.73
O -1.36 -0.79 1.21
C -1.31 0.05 0.24
C -2.05 1.10 -0.19
F -3.13 1.53 0.48
H 0.79 -0.03 2.10
H 2.47 0.29 1.62
H 1.17 1.39 1.13
H 1.92 -0.16 -0.74
H 1.44 -1.53 0.24
H 0.38 -1.40 -2.23
H -1.28 -0.89 -2.11
H -1.81 1.67 -1.08

Product (Å), 3 kJ/mol from the start
C 1.54 0.45 1.12
C 1.19 -0.63 0.10
C -0.15 -0.39 -0.51
N -0.26 -0.34 -1.82
O -1.29 -0.96 1.46
C -1.31 -0.33 0.38
C -2.24 0.59 -0.09
F -3.30 0.91 0.65
H 0.77 0.49 1.89
H 2.49 0.22 1.59
H 1.62 1.43 0.65
H 1.95 -0.72 -0.67
H 1.10 -1.59 0.62
H 0.56 -0.27 -2.40
H -1.17 -0.29 -2.24
H -2.12 1.21 -0.97

Bond lengths, start to saddle to product (Å; atoms in order): C3-O5 1.54, 2.16, 2.35


CO[C@H]1CC2=C(C)[C@@H]1CC2 → COC1C=C(C)C2(CC2)C1 ([1,3] shift of a group)

Start (Å)
C 0.13 0.88 3.24
O -0.52 0.27 2.15
C -0.01 0.73 0.91
C 1.34 0.07 0.53
C 0.95 -0.84 -0.63
C -0.42 -1.19 -0.45
C -1.15 -2.13 -1.35
C -0.92 0.23 -0.20
C -0.39 0.86 -1.55
C 0.87 -0.05 -1.93
H 1.21 0.67 3.24
H -0.01 1.96 3.23
H -0.30 0.47 4.15
H 0.04 1.82 0.92
H 2.10 0.80 0.24
H 1.72 -0.51 1.37
H -1.72 -2.86 -0.76
H -0.46 -2.69 -1.98
H -1.88 -1.61 -1.98
H -1.98 0.39 -0.02
H -0.14 1.92 -1.43
H -1.14 0.80 -2.34
H 1.77 0.53 -2.13
H 0.64 -0.66 -2.79

Saddle point (Å), 114 kJ/mol above the start
C 0.19 1.00 3.28
O -0.52 0.25 2.32
C -0.16 0.62 1.00
C 1.22 0.06 0.56
C 0.86 -0.82 -0.63
C -0.51 -1.20 -0.51
C -1.21 -2.16 -1.41
C -1.11 -0.06 0.05
C -0.12 1.04 -1.80
C 0.91 -0.10 -1.95
H 1.27 0.83 3.21
H -0.00 2.07 3.17
H -0.15 0.68 4.26
H -0.20 1.71 0.93
H 1.93 0.84 0.29
H 1.64 -0.53 1.37
H -1.72 -2.92 -0.82
H -0.50 -2.67 -2.06
H -1.96 -1.66 -2.02
H -2.17 0.12 0.09
H 0.21 1.92 -1.25
H -0.69 1.31 -2.69
H 1.90 0.31 -2.18
H 0.62 -0.75 -2.77

Product (Å), -250 kJ/mol from the start
C 0.39 0.93 3.42
O -0.32 0.01 2.61
C -0.50 0.49 1.29
C 0.80 0.51 0.46
C 0.39 -0.04 -0.90
C -0.91 -0.74 -0.68
C -1.54 -1.61 -1.71
C -1.39 -0.45 0.54
C 0.64 0.74 -2.17
C 1.40 -0.53 -1.89
H 1.42 1.07 3.06
H -0.11 1.90 3.44
H 0.42 0.52 4.42
H -0.95 1.49 1.35
H 1.25 1.50 0.39
H 1.50 -0.16 0.94
H -2.50 -1.98 -1.37
H -0.90 -2.46 -1.94
H -1.69 -1.07 -2.64
H -2.32 -0.81 0.95
H 1.16 1.68 -2.08
H -0.12 0.71 -2.94
H 2.45 -0.44 -1.62
H 1.16 -1.40 -2.48

Bond lengths, start to saddle to product (Å; atoms in order): C8-C9 1.58, 2.37, 3.58; C5-C9 2.35, 2.41, 1.51